[1,4] shift of a group, calculated (gas phase, no zero-point energy; closed-shell steps only)

(reaction energy, barrier; kJ/mol)
- C/[O+]=C\C(C)=O → C/[O+]=C(/C)C=O: -18 ± 1, 122 ± 1
- O=C=C(N=S)N1CC1 → O=C=C1N=[S+]CC[N-]1: -91 ± 2, 145 ± 3
- CC1(Br)ONC1=S → CC1(Br)S/C1=[NH+]/[O-]: 71 ± 2, 146 ± 2
- [N-]=[N+]=CCC(=O)OCBr → C=C/N=N\C(=O)OCBr: 50 ± 3, 230 ± 3
- [N-]=[N+]=CCC(=O)OCC(=O)O → C=C/N=N\C(=O)OCC(=O)O: 54 ± 3, 247 ± 3
- [N-]=[N+]=NCC(=O)OCCl → C=N/N=N\C(=O)OCCl: 76 ± 3, 273 ± 3
- CSCOC(=O)CN=[N+]=[N-] → C=N/N=N\C(=O)OCSC: 78 ± 3, 274 ± 3
- [N-]=[N+]=NCC(=O)OCO → C=N/N=N\C(=O)OCO: 82 ± 3, 281 ± 3
- CCCOC(=O)CN=[N+]=[N-] → C=N/N=N\C(=O)OCCC: 80 ± 3, 281 ± 3
- [N-]=[N+]=NCC(=O)OCC=O → C=N/N=N\C(=O)OCC=O: 85 ± 3, 292 ± 3
- [N-]=[N+]=NC(=O)CC(=O)OCC(F)(F)F → O=C=N/N=N\CC(=O)OCC(F)(F)F: 78 ± 4, 302 ± 4
- [N-]=[N+]=NC(=O)CC(=O)OCC=O → O=C=N/N=N\CC(=O)OCC=O: 79 ± 4, 303 ± 4